Lowest calculated barriers found (gas phase, no zero-point energy; products apart, ions in contact)

{"reactant": "CS[C@@](C)(N)[C@@]1(Cl)C[C@H]1Br", "reactions_kcal_mol": [{"product": "CC(=N)[C@@]1(Cl)C[C@H]1Br.CS", "reaction_energy": 14, "barrier": 49, "error": 1, "type": "loss of methanethiol"}, {"product": "C=C(N)[C@@]1(Cl)C[C@H]1Br.CS", "reaction_energy": 19, "barrier": 51, "error": 1, "type": "loss of methanethiol"}, {"product": "CS[C@]1(C(C)=[NH2+])C[C@H]1Br.[Cl-]", "reaction_energy": 27, "barrier": 62, "error": 1, "type": "loss of chloride"}, {"product": "CSC(C)=N.Cl[C@@H]1C[C@H]1Br", "reaction_energy": 12, "barrier": 68, "error": 1}, {"product": "CS[C@@](C)(N)C1=C[C@H]1Br.Cl", "reaction_energy": 32, "barrier": 72, "error": 1, "type": "loss of hydrogen chloride"}, {"product": "C=C(SC)[C@@]1(Cl)C[C@H]1Br.N", "reaction_energy": 15, "barrier": 76, "error": 1, "type": "loss of ammonia"}]}

{"reactant": "NP1C(=S)C2CN=C1C2", "reactions_kcal_mol": [{"product": "N/P=C(\\[S-])C1CC#[N+]C1", "reaction_energy": 11, "barrier": 22, "error": 2, "type": "ring opening"}, {"product": "N/P=C1\\CC(C#[S+])C[N-]1", "reaction_energy": 9, "barrier": 23, "error": 2, "type": "ring opening"}, {"product": "NP1=C2CC(C=N2)C=1S", "reaction_energy": 26, "barrier": 42, "error": 2, "type": "[1,6] hydrogen shift"}, {"product": "N/P=C1\\CC(C=S)C=N1", "reaction_energy": -28, "barrier": 48, "error": 1}, {"product": "NP1C2=NCC(=C1S)C2", "reaction_energy": 48, "barrier": 74, "error": 1, "type": "[1,3] hydrogen shift"}]}

{"reactant": "N[C@@]1(F)[C@@H]2CO[C@@]1(Cl)C2", "reactions_kcal_mol": [{"product": "F.N=C1[C@@H]2CO[C@@]1(Cl)C2", "reaction_energy": 22, "barrier": 49, "error": 1, "type": "loss of hydrogen fluoride"}, {"product": "N[C@]1(F)C(Cl)=C[C@H]1CO", "reaction_energy": 4, "barrier": 75, "error": 2}, {"product": "C[C@H]1C=[O+][C-](Cl)[C@]1(N)F", "reaction_energy": 35, "barrier": 83, "error": 2}]}